Computed reactions and barriers (gas phase, no zero-point energy; from a machine-learned potential, ±0.5 kcal/mol)

O[C@@:1]12CC[C@@H:2]([CH2:3]1)[O:4]2>>O[C:1](CC[CH:2]=[CH2:3])=[O:4]
broken C1–C3, C2–O4
Ea = 43 kcal/mol, ΔE = -26 kcal/mol

O[C@@:1]12CC[C@@H:2]([CH2:3]1)[O:4]2>>O[C:1](CC[CH:2]=[O:4])=[CH2:3]
broken C1–O4, C2–C3
Ea = 43 kcal/mol, ΔE = -9 kcal/mol

C1C[C@:2]2([OH:1])C[C@H]1[O:3]2>>C1C[C:2](=[O:1])CC1[OH:3]
broken O1–H4, C2–O3; formed O3–H4
Ea = 47 kcal/mol, ΔE = -25 kcal/mol

C1C[C@@:2]2([OH:1])O[C@@H]1[CH2:3]2>>C1C[C:2](=[O:1])OC1[CH3:3]
broken O1–H4, C2–C3; formed C3–H4
Ea = 70 kcal/mol, ΔE = -37 kcal/mol

C1[C@@H]2C[CH2:3][C@@:2]1([OH:1])O2>>C1C(C[CH3:3])O[C:2]1=[O:1]
broken O1–H4, C2–C3; formed C3–H4
Ea = 74 kcal/mol, ΔE = -22 kcal/mol